Lowest calculated barriers found (electronic energies, gas phase; products apart; closed-shell steps only; from a machine-learned potential)

{"reactant": "C[C@H]1O[C@@H]1CCO", "reactions_kcal_mol": [{"product": "C[C@H]1OCC[C@H]1O", "reaction_energy": -19, "barrier": 57, "error": 1}, {"product": "C=CC(O)CCO", "reaction_energy": -6, "barrier": 62, "error": 1}, {"product": "CCC(=O)CCO", "reaction_energy": -26, "barrier": 63, "error": 2}, {"product": "CC(=O)CCCO", "reaction_energy": -25, "barrier": 63, "error": 2}, {"product": "CC(O)/C=C/CO", "reaction_energy": -8, "barrier": 63, "error": 1}, {"product": "CC(O)/C=C\\CO", "reaction_energy": -6, "barrier": 65, "error": 1}, {"product": "C=C[C@H]1O[C@@H]1C.O", "reaction_energy": 13, "barrier": 74, "error": 1, "type": "loss of water"}, {"product": "C=O.C[C@H]1O[C@@H]1C", "reaction_energy": 20, "barrier": 94, "error": 1, "type": "loss of formaldehyde"}]}

{"reactant": "NC[C@H]1O[C@@H]1S", "reactions_kcal_mol": [{"product": "NCC(O)C=S", "reaction_energy": -15, "barrier": 37, "error": 1}, {"product": "NCC(S)C=O", "reaction_energy": -22, "barrier": 50, "error": 1}, {"product": "NCCC(=O)S", "reaction_energy": -33, "barrier": 62, "error": 2}, {"product": "N/C=C\\C(O)S", "reaction_energy": -15, "barrier": 64, "error": 1}, {"product": "NCCOC=S", "reaction_energy": -16, "barrier": 65, "error": 1}]}

{"reactant": "Br[C@H]1O[C@@H]1Cc1ccccc1", "reactions_kcal_mol": [{"product": "O=CC(Br)Cc1ccccc1", "reaction_energy": -21, "barrier": 37, "error": 1}, {"product": "C=C1C=CC=C[C@H]1[C@@H](Br)C=O", "reaction_energy": 10, "barrier": 58, "error": 1}, {"product": "O=C(CBr)Cc1ccccc1", "reaction_energy": -25, "barrier": 60, "error": 2}]}

{"reactant": "N[C@H]1O[C@@H]1C(F)F", "reactions_kcal_mol": [{"product": "N=CC(O)C(F)F", "reaction_energy": -14, "barrier": 30, "error": 1}, {"product": "NC(C=O)C(F)F", "reaction_energy": -17, "barrier": 44, "error": 1}, {"product": "N=COCC(F)F", "reaction_energy": -13, "barrier": 60, "error": 1}, {"product": "N/C=C(/O)C(F)F", "reaction_energy": -9, "barrier": 69, "error": 1}, {"product": "N[C@H]1O[C@@H](F)[C@@H]1F", "reaction_energy": -2, "barrier": 76, "error": 1}, {"product": "NC(O)C=C(F)F", "reaction_energy": -6, "barrier": 76, "error": 1}, {"product": "F.NC1O/C1=C/F", "reaction_energy": 33, "barrier": 84, "error": 1, "type": "loss of hydrogen fluoride"}]}

{"reactant": "CC#C[C@H]1O[C@@H]1C#CC", "reactions_kcal_mol": [{"product": "CC#CCC(=O)C#CC", "reaction_energy": -25, "barrier": 55, "error": 2}, {"product": "C=C=C=CC(O)C#CC", "reaction_energy": 0, "barrier": 65, "error": 1}]}

{"reactant": "FC(F)(F)O[C@H]1O[C@@H]1Cc1ccccc1", "reactions_kcal_mol": [{"product": "O=C(COC(F)(F)F)Cc1ccccc1", "reaction_energy": -21, "barrier": 63, "error": 2}, {"product": "O=C(CCc1ccccc1)OC(F)(F)F", "reaction_energy": -35, "barrier": 67, "error": 2}]}

{"reactant": "C#C[C@H]1O[C@@H]1c1ccc(Cl)cc1", "reactions_kcal_mol": [{"product": "C#CC(=O)/C=C1/C=CC(Cl)=CC1", "reaction_energy": 3, "barrier": 70, "error": 1}]}

{"reactant": "O=C[C@H]1O[C@H]1CO", "reactions_kcal_mol": [{"product": "O[C@@H]1OC[C@@H]2O[C@H]12", "reaction_energy": -7, "barrier": 40, "error": 1}, {"product": "O/C=C\\O/C=C/O", "reaction_energy": 5, "barrier": 44, "error": 1}, {"product": "O=CC(C=O)CO", "reaction_energy": -21, "barrier": 57, "error": 2}, {"product": "O=CC(=O)CCO", "reaction_energy": -24, "barrier": 63, "error": 2}, {"product": "O=CC(O)/C=C\\O", "reaction_energy": -16, "barrier": 67, "error": 1}, {"product": "O/C=C1/OC1CO", "reaction_energy": 19, "barrier": 75, "error": 1, "type": "[1,3] hydrogen shift"}, {"product": "O=C=CC(O)CO", "reaction_energy": -15, "barrier": 77, "error": 1}, {"product": "C=C1OC1C=O.O", "reaction_energy": 18, "barrier": 79, "error": 1, "type": "loss of water"}]}